[R]CC(=O)Cl with phosphine (addition): computed barriers for 11 substituents R (gas phase, no zero-point energy; relative to separate molecules; lowest routes found; ±2 kJ/mol)

R = allyl: C=CCCC(=O)Cl.P → C=CCCC(O)(P)Cl

| R | barrier (kJ/mol) | reaction energy (kJ/mol) |
|---|---|---|
| chloromethyl | 181 | -23 |
| trifluoromethoxy | 182 | -37 |
| fluoro | 192 | -36 |
| dimethylamino | 195 | -14 |
| oxiranyl | 195 | -24 |
| allyl | 199 | -20 |
| H | 201 | -20 |
| cyano | 203 | -37 |
| 2-oxopropyl | 205 | -13 |
| fluoromethyl | 208 | -22 |
| cyclopropyl | 209 | -23 |